Isomers, calculated energies in kcal/mol (gas phase, electronic energies; best shapes found; ±0.6 kcal/mol)

O=CCNC(=O)CCO  0.0
OCCC1=NCC(O)O1  2.0
O=C(CCO)N/C=C\O  3.5
O=C(CCO)N/C=C/O  8.7
O=CC/N=C(/O)CCO  13.1
O=CCN/C(O)=C\CO  24.4
O=CCNC1(O)CCO1  26.3

O=C1NC(=O)C2C=CC=C2N1  0.0
C=C1CC2=CC(=O)NC(=O)N12  18.0
C#CCc1cc(=O)[nH]c(=O)[nH]1  21.5
C#CCc1cc(=O)nc(O)[nH]1  39.1
C#CCC1=[NH+]C([O-])=NC(=O)C1  62.5